Isomers by computed energy, eV (electronic energies, gas phase; best shapes found; from a machine-learned potential, ±0.03 eV)

isomer,energy
O[C@@]12CCC[C@@H](N1)S2,0.00
OC1([S-])CCCC=[NH+]1,0.29
OC1=[NH+]C([S-])CCC1,0.33